Lowest calculated barriers found (gas phase, no zero-point energy; products apart)

reaction, barrier, reaction energy (kJ/mol)
CC(C)SC/C=N/O>>C=CNO.CC(C)=S  204 ± 2  +131 ± 2
CC(C)SC/C=N/O>>CC(C)SC/C=[NH+]/[O-]  251 ± 2  +55 ± 2
CC(C)SC/C=N/O>>CC(C)SCC#N.O  272 ± 2  -123 ± 2
CC(C)SC/C=N/O>>CCC.O/N=C/C=S  318 ± 9  +88 ± 2
CC(C)SC/C=N/O>>CC(C)SCCN=O  329 ± 2  +77 ± 2